Loss of water, calculated barrier and reaction energy (electronic energies, gas phase; products apart; closed-shell steps only)

(barrier, reaction energy; kJ/mol)
CO/C(N)=C(\CO)NO>>COC(=N)C(=N)CO.O  76 ± 3  -163 ± 3
C=CC#CPC(C)O>>C=CC#CPC=C.O  304 ± 2  66 ± 2
CC(C)[C@H](O)C[C@H](O)S>>CC(C)C(O)CC=S.O  178 ± 3  55 ± 3
N#CC=C=CCO>>C=C=C=CC#N.O  278 ± 2  79 ± 2
CN(N)[C@](C)(C#CN)[C@@H](N)O>>CN(N)C(C)(C#CN)C=N.O  221 ± 3  51 ± 3
CP1CC(=O)C1(O)S>>CP1CC(=O)C1=S.O  199 ± 2  66 ± 3
NC1=COC/C1=C\NO>>N=Cc1cocc1N.O  126 ± 9  -172 ± 3
NCC(O)(S)N=O>>NCC(=S)N=O.O  176 ± 2  79 ± 9
NC(O)(Cl)NCCP>>N=C(Cl)NCCP.O  222 ± 2  29 ± 2
CNO[C@](F)(P)[C@@H](O)C(C)C>>CNOC(F)(P)C=C(C)C.O  325 ± 3  47 ± 3
C=C=C(C)[C@H](N)[C@@H](O)Cl>>C=C=C(C)/C(N)=C\Cl.O  357 ± 3  69 ± 3
CCO/C(C)=C\C(C)O>>C=C/C=C(/C)OCC.O  290 ± 2  45 ± 2
CC[C@H](Br)[C@H](S)C(C)(C)O>>CCC(Br)C(S)=C(C)C.O  310 ± 3  49 ± 3
CC[C@](C)(O)[C@H](O)NO>>CCC(C)(O)C(=N)O.O  278 ± 3  -142 ± 3
CC(N)(O)N=O>>CC(=N)N=O.O  253 ± 2  65 ± 2
CC[C@](C)(O)[C@H](O)NO>>C=C(CC)C(O)NO.O  282 ± 3  79 ± 3
C=C(C)C(C)(O)NCC>>C=C(C)/C(C)=N/CC.O  196 ± 3  30 ± 3
C/C=C/[C@H](CC)[C@](N)(O)OC>>C/C=C/C(CC)C(=N)OC.O  207 ± 3  32 ± 3
C=C(Br)C(C)CO>>C=C(C)C(=C)Br.O  280 ± 2  38 ± 2
CCCN1CCC(C)(O)C1>>CCCN1C=C(C)CC1.O  307 ± 3  53 ± 3
CC(=O)/C(C)=C(\C)C(C)O>>C=C/C(C)=C(\C)C(C)=O.O  298 ± 2  44 ± 2
C[C@H]1CO[C@@H]1[C@H](C)O>>C/C=C1/OCC1C.O  329 ± 1  52 ± 1
CC(C)CSC(F)N(C)O>>CN1C(F)SCC1(C)C.O  294 ± 9  -163 ± 3
C=C(CC)OC(O)C(C)C>>C=C(CC)OC=C(C)C.O  295 ± 2  72 ± 2
CC(C)[C@H](O)C[C@H](O)S>>CC(C)C(O)/C=C/S.O  280 ± 3  62 ± 3